Reactions found by calculation (gas phase, no zero-point energy; products apart; machine-learned potential)

reactant: C=C([C@@H](C(N)=[CH2:1])[C@@H]1O[C@H]1C)[OH:2]
product: C=C([C@@H](C(=[NH2+])[CH3:1])[C@@H]1O[C@H]1C)[O-:2]
bonds: broken O2–H3; formed C1–H3
barrier: 115 ± 3 kJ/mol
reaction energy: 100 ± 3 kJ/mol

reactant: C[C@@H]1O[C@H]1[C@H](C(=[CH2:1])[NH2:2])[C:3](O)=[CH2:4]
product: C[C@@H]1O[C@H]1[C@@H]1C(=[NH:2])[CH2:1][C@@:3]1(O)[CH3:4]
bonds: broken N2–H5; formed C1–C3, C4–H5
barrier: 228 ± 3 kJ/mol
reaction energy: 2 ± 3 kJ/mol

reactant: C=C(N)[C@H](C(=C)O)[C@@H:1]1[O:2][C@H:3]1C
product: C=C(N)C(C(=C)O)[C:1](=[O:2])[CH2:3]C
bonds: broken C1–H4, O2–C3; formed C3–H4
barrier: 250 ± 9 kJ/mol
reaction energy: -106 ± 3 kJ/mol

reactant: C=C(N)[C@H](C(=[CH2:1])[OH:2])[C@@H]1O[C@H]1C
product: C=C(N)[C@H](C([CH3:1])=[O:2])[C@@H]1O[C@H]1C
bonds: broken O2–H3; formed C1–H3
barrier: 272 ± 3 kJ/mol
reaction energy: -48 ± 3 kJ/mol

reactant: C=C(O)[C@@H](C(=[CH2:1])[NH2:2])[C@@H]1O[C@H]1C
product: C=C(O)[C@@H](C([CH3:1])=[NH:2])[C@@H]1O[C@H]1C
bonds: broken N2–H3; formed C1–H3
barrier: 281 ± 3 kJ/mol
reaction energy: -8 ± 3 kJ/mol

reactant: C[C@@H]1O[C@H]1[C@@H:3](C(O)=[CH2:4])[C:2](N)=[CH2:1]
product: C[C@@H]1O[C@H]1/[CH:3]=C(/O)[CH3:4].N[C:2]#[CH:1]
bonds: broken C1–H5, C2–C3; formed C4–H5
barrier: 318 ± 3 kJ/mol
reaction energy: 190 ± 3 kJ/mol